Loss of acetic acid, calculated (gas phase, no zero-point energy; products apart; closed-shell steps only)

(barrier, reaction energy; kcal/mol)
CC(O)(O)C(C)(F)Cl>>CC(=O)O.CC(F)Cl  79.6 ± 0.6  0.1 ± 0.6
CC(=O)OC1CSCS1>>C1=CSCS1.CC(=O)O  47.8 ± 0.6  13.3 ± 0.6
CC(=O)OC(C)(O)N=O>>CC(=O)N=O.CC(=O)O  22.6 ± 0.6  13.3 ± 2.1
CC1(O)OCC[SiH2]CS1>>C1CSC[SiH2]1.CC(=O)O  64.7 ± 0.6  -11.3 ± 0.6